Calculated barriers (gas phase, no zero-point energy; relative to separate molecules; from a machine-learned potential, ±0.5 kcal/mol)

# C=CC(=C)C.F
→ C=CC(C)(C)F: barrier 44 kcal/mol  (addition)
→ C=C(C)C(C)F: barrier 46 kcal/mol  (addition)
→ CC(C)=CCF: barrier 49 kcal/mol  (addition)
→ C=C(C)CCF: barrier 51 kcal/mol  (addition)
→ C=CC(C)CF: barrier 53 kcal/mol  (addition)
→ C/C=C(/C)CF: barrier 54 kcal/mol  (addition)
→ C/C=C(\C)CF: barrier 63 kcal/mol  (addition)